[R]COC(C)=N: calculated barriers against R (gas phase, electronic energies; products apart; closed-shell steps only; lowest routes found)

R = chloro: CC(=N)OCCl → CC#N.OCCl

| R | barrier (kJ/mol) | reaction energy (kJ/mol) |
|---|---|---|
| fluoromethyl | 262 ± 2 | 42 ± 2 |
| propargyl | 270 ± 2 | 43 ± 2 |
| 4-(trifluoromethyl)phenyl | 269 ± 4 | 47 ± 4 |
| chloromethyl | 274 ± 2 | 41 ± 2 |
| fluoro | 255 ± 2 | 44 ± 2 |
| carboxy | 259 ± 2 | 37 ± 2 |
| methyl | 270 ± 2 | 50 ± 2 |
| isopropyl | 269 ± 2 | 50 ± 2 |
| dihydroxyboryl | 260 ± 2 | 37 ± 2 |
| acetamido | 265 ± 3 | 44 ± 3 |
| 4-methylphenyl | 269 ± 4 | 46 ± 4 |
| methoxycarbonyl | 266 ± 3 | 37 ± 3 |
| tert-butyl | 268 ± 3 | 50 ± 3 |
| cyclopropyl | 271 ± 2 | 46 ± 2 |
| allyl | 270 ± 2 | 44 ± 2 |
| isopropenyl | 268 ± 2 | 46 ± 2 |
| trifluoromethyl | 259 ± 3 | 41 ± 3 |
| vinyl | 266 ± 2 | 46 ± 2 |
| hydroxymethyl | 285 ± 2 | 52 ± 2 |
| acetoxy | 246 ± 3 | 22 ± 3 |
| 2-thienyl | 269 ± 3 | 45 ± 3 |
| chloro | 253 ± 2 | 35 ± 2 |
| 4-fluorophenyl | 267 ± 4 | 46 ± 4 |
| methoxymethyl | 261 ± 2 | 38 ± 2 |
| 2-furyl | 276 ± 3 | 46 ± 3 |
| trifluoromethoxy | 253 ± 3 | 30 ± 3 |
| phenyl | 266 ± 3 | 46 ± 3 |
| hydroxy | 288 ± 2 | 51 ± 2 |
| bromo | 250 ± 2 | 36 ± 2 |
| 4-cyanophenyl | 265 ± 4 | 47 ± 4 |
| methoxy | 267 ± 2 | 34 ± 2 |
| ethynyl | 263 ± 2 | 44 ± 2 |
| 4-pyridyl | 263 ± 3 | 44 ± 3 |